Calculated reactions, lowest barriers found (gas phase, no zero-point energy; reactants and products apart; closed-shell steps only; ±0.7 kcal/mol)

C[C@H]1[C@@H](S)CN[Si@H]1C
- CC[C@@H]1CN[Si@@H](C)S1: barrier 64.6 kcal/mol   ΔE = -19.8 kcal/mol
- CC[SiH](C)NCC=S: barrier 71.3 kcal/mol   ΔE = +15.5 kcal/mol
- C=N[Si@@H](C)[C@@H](C)CS: barrier 107.3 kcal/mol   ΔE = +17.6 kcal/mol

* * *

COC(C)=N.O
- COC(C)(N)O: barrier 41.7 kcal/mol   ΔE = -6.2 kcal/mol  (addition)
- CC(=N)O.CO: barrier 62.9 kcal/mol   ΔE = +3.7 kcal/mol

* * *

CC(=N)OC(F)(F)F.CO
- COC(C)(N)OC(F)(F)F: barrier 41.2 kcal/mol   ΔE = -14.3 kcal/mol  (addition)
- C=O.CC=N.OC(F)(F)F: barrier 53.7 kcal/mol   ΔE = +16.3 kcal/mol  (loss of formaldehyde)

* * *

C=C=C([C@H](N)S)[C@](C)(S)CC
- C=C=C([C@H]([NH3+])[S-])[C@](C)(S)CC: barrier 33.2 kcal/mol   ΔE = +16.5 kcal/mol  ([1,3] hydrogen shift)
- CC#CC(C)(S)CC.NC=S: barrier 42.6 kcal/mol   ΔE = +2.9 kcal/mol
- C=C.C=C/C(=C(/C)S)C(N)S: barrier 53.6 kcal/mol   ΔE = +13.3 kcal/mol  (loss of ethylene)
- C=C(S)CC.CC#CC(N)S: barrier 64.7 kcal/mol   ΔE = +23.1 kcal/mol
- C=C=CC(C)(S)CC.NC=S: barrier 64.8 kcal/mol   ΔE = +4.8 kcal/mol
- C=C=C(C(C)=S)C(N)S.CC: barrier 74.2 kcal/mol   ΔE = +12.4 kcal/mol  (loss of ethane)
- C=C=CC(N)S.CCC(C)=S: barrier 75.3 kcal/mol   ΔE = +17.8 kcal/mol